Addition, calculated barrier and reaction energy (electronic energies, gas phase; relative to separate molecules; closed-shell steps only; ±0.8 kcal/mol)

(barrier, reaction energy; kcal/mol)
CC/C(O)=N/N.NC1OC1=C=S>>CC/C(O)=[N+](N)\C([S-])=C1\OC1N  2.0  -15.8
C=C(C=O)N=N.CN/C=C(\N)F>>CN(/C=C(\N)F)C/C(=C\O)N=N  13.0  -14.6
C#CN1CS1.CNCC(=O)O>>C=C(OC(=O)CNC)N1CS1  27.2  -33.6
C=C=C=C(N)Br.NNC[SiH3]>>CC#CC(N)(Br)[SiH2]CNN  35.1  -42.9
C=CC1=CNC1.C[C@@H]1O[C@@H]1OP>>C=C[C@H]1CN[C@@H]1PO[C@H]1O[C@H]1C  40.6  -28.4
C=CC(=C)C=N.C[C@@H]1C[Si@@H]1F>>C=C/C(=C/N)C[C@@]1(C)C[Si@@H]1F  41.7  -25.9
CB(N)NS.CCC(O)C=O>>CC[C@@H](O)[C@@H](O)N(S)B(C)N  43.0  -11.1
BrCC1CP1.NC1=CSCO1>>N[C@@]1([C@@]2(CBr)CP2)CSCO1  51.0  -24.5
BNCC(=C)C.NCCNO>>BNCC(C)(C)N(O)CCN  74.2  -22.1
C/C=N/P(C)Br.C1OCSS1>>C[C@@H](NP(C)Br)[C@@H]1OCSS1  80.1  -24.4